CC(=O)OO with 4 partners: lowest calculated barriers found (electronic energies, gas phase; relative to the pair in contact; products in contact; closed-shell steps only)

- borohydride → CC(=O)O.[BH3-]O (barrier 14.5 ± 0.5 kcal/mol, reaction energy -96.8 ± 0.4 kcal/mol)
- bromide → CBr.O=C([O-])O (barrier 40.2 ± 2.0 kcal/mol, reaction energy -49.1 ± 0.5 kcal/mol)
- nitrite → CON=O.O=C([O-])O (barrier 40.5 ± 2.1 kcal/mol, reaction energy -63.2 ± 0.6 kcal/mol)
- dihydrogen phosphate → CC(O)(OO)OP(=O)([O-])O (barrier 46.1 ± 0.7 kcal/mol, reaction energy -4.7 ± 0.7 kcal/mol)